[1,3] hydrogen shift, calculated (gas phase, no zero-point energy; closed-shell steps only; from a machine-learned potential)

barrier, reaction energy in kcal/mol
- CCCC(=O)CCCl → CCC/C(O)=C/CCl: 67.9 ± 0.6, 9.7 ± 0.6
- C=C(C)[C@@H]1C[C@H]1C(C)=O → C=C(C)[C@@H]1C[C@H]1C(=C)O: 68.0 ± 0.4, 13.3 ± 0.4
- CSCC(N)F → CS[CH-]C([NH3+])F: 73.1 ± 0.4, 66.0 ± 0.4
- O=C[C@@H]1C[C@H]1B(O)O → O/C=C1\CC1B(O)O: 76.9 ± 0.6, 22.0 ± 0.6
- Nc1ccc([C@@H]2C[C@H]2C=O)cc1 → N=C1C=CC([C@@H]2C[C@H]2C=O)=CC1: 81.0 ± 0.8, 26.8 ± 0.8